Isomers, calculated energies in kcal/mol (gas phase, no zero-point energy; best shapes found)

| isomer | energy |
|---|---|
| C=C1O[C@H](F)[Si@@H](C)O1 | 0.0 |
| C#CO[Si@H](C)[C@H](O)F | 34.7 ± 0.6 |
| C=[C-]/[O+]=[Si](\C)C(O)F | 75.8 ± 2.1 |

---

| isomer | energy |
|---|---|
| OC1=C[SiH](CN[SiH3])PO1 | 0.0 |
| NC[SiH]1POC(O)=C1[SiH3] | 5.3 ± 0.6 |
| NC[SiH](PO)C([SiH3])=C=O | 5.5 ± 0.6 |
| O[C@]12NC[Si@H](PO1)[C@@H]2[SiH3] | 9.3 ± 0.6 |
| NC/[Si](P)=C(\[SiH3])C(=O)O | 17.2 ± 0.6 |
| NC[Si@H]1[P-]OC(=[OH+])[C@H]1[SiH3] | 28.6 ± 0.6 |

---

| isomer | energy |
|---|---|
| CC1=CC(C)N=CC1=O | 0.0 |
| C=CC1NCC(=O)C1=C | 19.2 ± 0.6 |
| C=C1C(=O)CN2[C@H](C)[C@@H]12 | 23.5 ± 0.6 |
| C=C1C(=O)C[NH+]2[C-]1C2C | 69.3 ± 0.6 |

---

| isomer | energy |
|---|---|
| C/C=C(/C)C1SS1 | 0.0 |
| C=C/C(C)=C/SS | 0.7 ± 0.5 |
| C/C(C=S)=C/CS | 4.0 ± 0.5 |
| CC1=CCC1SS | 8.8 ± 0.5 |
| C=CC(C)C=S=S | 12.4 ± 0.5 |

---

| isomer | energy |
|---|---|
| CC(=S)C(Cl)CCl | 0.0 |
| CC(=S)C(C)(Cl)Cl | 0.9 ± 0.5 |
| C/C(S)=C(\Cl)CCl | 1.8 ± 0.5 |
| C=C(S)C(Cl)CCl | 3.8 ± 0.5 |
| C/C(=C/CCl)SCl | 5.2 ± 0.5 |

---

| isomer | energy |
|---|---|
| O=C(O)C(C[N+](=O)[O-])C(F)F | 0.0 |
| O=NOCC(C(=O)O)C(F)F | 2.8 ± 0.8 |
| O=C(O)C(/C=[N+](\[O-])O)C(F)F | 14.4 ± 0.8 |
| O=C(O)C(/C=[N+](/[O-])O)C(F)F | 15.4 ± 0.8 |
| O=C1O[N+]([O-])(O)CC1C(F)F | 44.1 ± 0.8 |

---

| isomer | energy |
|---|---|
| CNC(=O)C(=C=O)C#N | 0.0 |
| C[n+]1coc([O-])c1C#N | 9.8 ± 0.7 |
| Cn1cc(C#N)c(=O)o1 | 27.4 ± 0.7 |
| C=NC(O)C(=C=O)C#N | 30.2 ± 0.6 |
| Cn1occ(C#N)c1=O | 30.9 ± 0.7 |
| CN1C(=O)[C@]2(C#N)O[C@H]12 | 47.2 ± 0.7 |
| CN1OC1C(=C=O)C#N | 71.5 ± 0.6 |

---

| isomer | energy |
|---|---|
| C=C1[C@H](O)[C@]1(C)C#N | 0.0 |
| C=C1[C]N=C(C)C1O | 42.3 ± 2.1 |
| C=C1N=C=C(C)C1O | 44.6 ± 2.1 |

---

| isomer | energy |
|---|---|
| CC(C(N)=O)C(=O)O | 0.0 |
| CC(C(N)=O)=C(O)O | 8.5 ± 0.6 |
| CC(C(=N)O)C(=O)O | 13.1 ± 0.6 |
| C/C(C(=O)O)=C(/N)O | 13.6 ± 0.6 |
| CC1C(=O)NC1(O)O | 28.0 ± 0.6 |

---

| isomer | energy |
|---|---|
| CSC1(C[SiH3])CC1(C)C | 0.0 |
| CS[C@]1(C)C[C@]1(C)C[SiH3] | 0.7 ± 0.6 |
| CSC(C)(C)C1(C)C[SiH2]1 | 4.8 ± 0.7 |